[R]CC([SiH3])OC(C)=O ([1,3] hydrogen shift): computed barriers against R (electronic energies, gas phase; closed-shell steps only; lowest routes found; ±0.02 eV)

R = hydroxy: CC(=O)OC([SiH3])CO → C=C(O)OC([SiH3])CO

barrier, eV
CC(=O)OC([SiH3])CC(C)C → C=C(O)OC([SiH3])CC(C)C: 3.23
CC(=O)OC(C)[SiH3] → C=C(O)OC(C)[SiH3]: 3.24
C=CCCC([SiH3])OC(C)=O → C=CCCC([SiH3])OC(=C)O: 3.25
CC(=O)OC([SiH3])CO → C=C(O)OC([SiH3])CO: 3.30
CC(=O)OC([SiH3])CS → C=C(O)OC([SiH3])CS: 3.34